Calculated reactions, lowest barriers found (gas phase, electronic energies; reactants and products apart; closed-shell steps only; machine-learned potential)

reactant: C1=CCC=C1.COC(=O)C(C)Cl
product: CO/C(OC1CC=CC1)=C(/C)Cl
barrier: 201 ± 4 kJ/mol
reaction energy: 60 ± 4 kJ/mol

reactant: C1=CCC=C1.COC(=O)C(C)Cl
product: C[C@H](Cl)C(=O)OC[C@@H]1C=CCC1
barrier: 224 ± 4 kJ/mol
reaction energy: -87 ± 4 kJ/mol

reactant: C1=CCC=C1.COC(=O)C(C)Cl
product: C[C@H](Cl)C(=O)OC[C@H]1C=CCC1
barrier: 226 ± 4 kJ/mol
reaction energy: -88 ± 4 kJ/mol

reactant: C1=CCC=C1.COC(=O)C(C)Cl
product: COC(=O)[C@H](Cl)C[C@H]1C=CCC1
barrier: 243 ± 4 kJ/mol
reaction energy: -78 ± 4 kJ/mol

reactant: C1=CCC=C1.COC(=O)C(C)Cl
product: CC(Cl)C(=O)O.CC1=CC=CC1
barrier: 292 ± 4 kJ/mol
reaction energy: -52 ± 4 kJ/mol

reactant: C1=CCC=C1.OB(O)CCCl
product: OB(O)[C@H](CCl)[C@@H]1C=CCC1
barrier: 204 ± 9 kJ/mol
reaction energy: -72 ± 3 kJ/mol

reactant: C1=CCC=C1.OB(O)CCCl
product: OB(CCCl)OC1C=CCC1
barrier: 217 ± 3 kJ/mol
reaction energy: -45 ± 3 kJ/mol

reactant: C1=CCC=C1.OB(O)CCCl
product: OB(CCCl)OC1CC=CC1
barrier: 227 ± 3 kJ/mol
reaction energy: -40 ± 3 kJ/mol

reactant: C1=CCC=C1.OB(O)CCCl
product: OB(O)[C@H]1C=C[C@@H](CCCl)C1
barrier: 243 ± 3 kJ/mol
reaction energy: -69 ± 3 kJ/mol

reactant: C1=CCC=C1.OB(O)CCCl
product: CCCl.OB(O)C1=CCC=C1
barrier: 271 ± 3 kJ/mol
reaction energy: -9 ± 3 kJ/mol

reactant: C1=CCC=C1.ClCCC1CO1
product: ClC[C@@H]([C@H]1C=CCC1)[C@@H]1CO1
barrier: 222 ± 9 kJ/mol
reaction energy: -83 ± 3 kJ/mol

reactant: C1=CCC=C1.ClCCC1CO1
product: ClCC[C@]1([C@@H]2C=CCC2)CO1
barrier: 223 ± 3 kJ/mol
reaction energy: -91 ± 3 kJ/mol

reactant: C1=CCC=C1.ClCCC1CO1
product: ClCC[C@]1([C@H]2C=CCC2)CO1
barrier: 228 ± 3 kJ/mol
reaction energy: -91 ± 3 kJ/mol

reactant: C1=CCC=C1.ClCCC1CO1
product: Cl[C@H](C[C@H]1CO1)[C@@H]1C=CCC1
barrier: 231 ± 3 kJ/mol
reaction energy: -87 ± 3 kJ/mol

reactant: C1=CCC=C1.CC(Cl)c1ccco1
product: C[C@H](Cl)[C@]12C=C[C@H](O1)[C@H]1C=CC[C@H]12
barrier: 95 ± 4 kJ/mol
reaction energy: -51 ± 4 kJ/mol

reactant: C1=CCC=C1.CC(Cl)c1ccco1
product: C[C@H](Cl)C1=C[C@H]2[C@@H](O1)[C@@H]1C=C[C@H]2C1
barrier: 98 ± 4 kJ/mol
reaction energy: -66 ± 4 kJ/mol

reactant: C1=CCC=C1.CC(Cl)c1ccco1
product: C[C@H](Cl)[C@@]12OC=C[C@@H]1[C@H]1C=C[C@@H]2C1
barrier: 99 ± 4 kJ/mol
reaction energy: -66 ± 4 kJ/mol

reactant: C1=CCC=C1.CC(Cl)c1ccco1
product: C[C@H](Cl)C1=C[C@@H]2[C@H](O1)[C@H]1C=C[C@@H]2C1
barrier: 101 ± 4 kJ/mol
reaction energy: -65 ± 4 kJ/mol

reactant: C1=CCC=C1.CC(Cl)c1ccco1
product: C/C(Cl)=C1\OC=CC1C1CC=CC1
barrier: 179 ± 4 kJ/mol
reaction energy: -23 ± 4 kJ/mol

reactant: C1=CCC=C1.CC(Cl)c1ccco1
product: C[C@H](Cl)c1occc1[C@H]1C=CCC1
barrier: 188 ± 4 kJ/mol
reaction energy: -89 ± 4 kJ/mol

reactant: C1=CCC=C1.CC(Cl)c1ccco1
product: Cl[C@H](C[C@H]1C=CCC1)c1ccco1
barrier: 236 ± 4 kJ/mol
reaction energy: -78 ± 4 kJ/mol

reactant: C1=CCC=C1.CC(Cl)CC#N
product: C[C@H](Cl)CC1=N[C@H]2C=C[C@@H]1C2
barrier: 115 ± 3 kJ/mol
reaction energy: -16 ± 3 kJ/mol

reactant: C1=CCC=C1.CC(Cl)CC#N
product: C[C@H](Cl)C=C=N[C@@H]1C=CCC1
barrier: 173 ± 3 kJ/mol
reaction energy: 45 ± 3 kJ/mol

reactant: C1=CCC=C1.CC(Cl)CC#N
product: CC(Cl)C=C=NC1CC=CC1
barrier: 191 ± 3 kJ/mol
reaction energy: 39 ± 3 kJ/mol

reactant: C1=CCC=C1.CC(Cl)CC#N
product: C[C@H](Cl)[C@@H](C#N)[C@@H]1C=CCC1
barrier: 206 ± 9 kJ/mol
reaction energy: -82 ± 3 kJ/mol

reactant: C1=CCC=C1.CC(Cl)CC#N
product: C[C@H](CC#N)[C@H]1C=C[C@@H](Cl)C1
barrier: 210 ± 4 kJ/mol
reaction energy: -86 ± 3 kJ/mol

reactant: C1=CCC=C1.CC(Cl)CC#N
product: N#CC[C@H](Cl)C[C@@H]1C=CCC1
barrier: 235 ± 3 kJ/mol
reaction energy: -79 ± 3 kJ/mol

reactant: C1=CCC=C1.CC(Cl)CC#N
product: N#CC[C@H](Cl)C[C@H]1C=CCC1
barrier: 250 ± 3 kJ/mol
reaction energy: -75 ± 3 kJ/mol

reactant: C1=CCC=C1.CC(Cl)CC#N
product: CC(Cl)(CC#N)C1CC=CC1
barrier: 355 ± 4 kJ/mol
reaction energy: -93 ± 3 kJ/mol

reactant: C1=CCC=C1.CC(Cl)C(=O)O
product: C[C@H](Cl)[C@@]1(O)O[C@H]2C=C[C@@H]1C2
barrier: 132 ± 3 kJ/mol
reaction energy: 7 ± 3 kJ/mol

reactant: C1=CCC=C1.CC(Cl)C(=O)O
product: CC(Cl)C(=O)OC1CC=CC1
barrier: 150 ± 3 kJ/mol
reaction energy: -55 ± 3 kJ/mol

reactant: C1=CCC=C1.CC(Cl)C(=O)O
product: CC(Cl)C(O)(O)C1C=CC=C1
barrier: 164 ± 3 kJ/mol
reaction energy: -11 ± 3 kJ/mol

reactant: C1=CCC=C1.CC(Cl)C(=O)O
product: C/C(Cl)=C(\O)OC1C=CCC1
barrier: 171 ± 3 kJ/mol
reaction energy: 61 ± 3 kJ/mol

reactant: C1=CCC=C1.CC(Cl)C(=O)O
product: C[C@](Cl)(C(=O)O)[C@H]1C=CCC1
barrier: 187 ± 3 kJ/mol
reaction energy: -87 ± 3 kJ/mol

reactant: C1=CCC=C1.CC(Cl)C(=O)O
product: C/C(Cl)=C(\O)OC1CC=CC1
barrier: 198 ± 3 kJ/mol
reaction energy: 55 ± 3 kJ/mol

reactant: C1=CCC=C1.CC(Cl)C(=O)O
product: O=C(O)[C@H](Cl)C[C@H]1C=CCC1
barrier: 243 ± 3 kJ/mol
reaction energy: -78 ± 3 kJ/mol

reactant: C1=CCC=C1.CC(Cl)C(=O)O
product: C[C@H](Cl)[C@@H](O)OC1C=CC=C1
barrier: 244 ± 3 kJ/mol
reaction energy: 52 ± 3 kJ/mol

reactant: C1=CCC=C1.COC(C)Cl
product: CO[C@H](Cl)C[C@H]1C=CCC1
barrier: 244 ± 3 kJ/mol
reaction energy: -75 ± 3 kJ/mol

reactant: C1=CCC=C1.COC(C)Cl
product: CO[C@H](Cl)C[C@@H]1C=CCC1
barrier: 245 ± 3 kJ/mol
reaction energy: -76 ± 3 kJ/mol

reactant: C1=CCC=C1.COC(C)Cl
product: C[C@H](Cl)OC[C@H]1C=CCC1
barrier: 255 ± 3 kJ/mol
reaction energy: -88 ± 3 kJ/mol

reactant: C1=CCC=C1.COC(C)Cl
product: CO[C@](C)(Cl)[C@H]1C=CCC1
barrier: 366 ± 3 kJ/mol
reaction energy: -86 ± 3 kJ/mol

reactant: C1=CCC=C1.ClCCc1ccncc1
product: ClCCC1=CC=N[C@H]2[C@@H]1[C@@H]1C=C[C@H]2C1
barrier: 130 ± 4 kJ/mol
reaction energy: 9 ± 4 kJ/mol

reactant: C1=CCC=C1.ClCCc1ccncc1
product: ClCC[C@]12C=CN=C[C@H]1[C@@H]1C=C[C@H]2C1
barrier: 137 ± 4 kJ/mol
reaction energy: 21 ± 4 kJ/mol

reactant: C1=CCC=C1.ClCCc1ccncc1
product: ClC/C=C1/C=CN=C[C@H]1[C@H]1C=CCC1
barrier: 179 ± 4 kJ/mol
reaction energy: 38 ± 4 kJ/mol

reactant: C1=CCC=C1.ClCCc1ccncc1
product: ClC[C@H](c1ccncc1)[C@H]1C=CCC1
barrier: 196 ± 9 kJ/mol
reaction energy: -77 ± 4 kJ/mol

reactant: C1=CCC=C1.ClCCc1ccncc1
product: ClCCc1ccncc1C1C=CCC1
barrier: 216 ± 4 kJ/mol
reaction energy: -84 ± 4 kJ/mol

reactant: C=[N+]=[N-].NCCCCl
product: N#N.[CH2-][NH2+]CCCCl
barrier: 113 ± 2 kJ/mol
reaction energy: -13 ± 2 kJ/mol

reactant: C=[N+]=[N-].NCCCCl
product: N#N.[CH2-][Cl+]CCCN
barrier: 132 ± 2 kJ/mol
reaction energy: 77 ± 2 kJ/mol

reactant: C=[N+]=[N-].NCCCCl
product: C=NNC(Cl)CCN
barrier: 238 ± 2 kJ/mol
reaction energy: -65 ± 2 kJ/mol

reactant: C=[N+]=[N-].NCCCCl
product: C=NNNCCCCl
barrier: 267 ± 2 kJ/mol
reaction energy: 17 ± 2 kJ/mol

reactant: CBC.CCCl
product: CB(C)C(C)Cl.[H][H]
barrier: 120 ± 2 kJ/mol
reaction energy: 8 ± 2 kJ/mol

reactant: CBC.CCCl
product: CB(C)CCCl.[H][H]
barrier: 124 ± 2 kJ/mol
reaction energy: 13 ± 2 kJ/mol

reactant: CBC.CCCl
product: C.CBC(C)Cl
barrier: 150 ± 2 kJ/mol
reaction energy: -11 ± 2 kJ/mol

reactant: CBC.CCCl
product: C.CBCCCl
barrier: 153 ± 2 kJ/mol
reaction energy: -4 ± 2 kJ/mol

reactant: CBC.CCCl
product: CB(C)Cl.CC
barrier: 211 ± 2 kJ/mol
reaction energy: -163 ± 2 kJ/mol

reactant: CBC.CC(Cl)c1ccc(N)cc1
product: CB(C)[C@H]1C=C([C@@H](C)Cl)CC=C1N
barrier: 151 ± 4 kJ/mol
reaction energy: -9 ± 4 kJ/mol

reactant: CBC.CC(Cl)c1ccc(N)cc1
product: CB(C)[C@H]1C=C(N)CC=C1[C@H](C)Cl
barrier: 186 ± 4 kJ/mol
reaction energy: -13 ± 4 kJ/mol

reactant: CBC.CC(Cl)c1ccc(N)cc1
product: CB(C)[C@@]1(N)C=C[C@H]([C@H](C)Cl)C=C1
barrier: 189 ± 4 kJ/mol
reaction energy: 34 ± 4 kJ/mol

reactant: CBC.CC(F)Cl
product: CB(C)CC(F)Cl.[H][H]
barrier: 135 ± 2 kJ/mol
reaction energy: 11 ± 2 kJ/mol

reactant: CBC.CC(F)Cl
product: CB(C)C(C)(F)Cl.[H][H]
barrier: 146 ± 2 kJ/mol
reaction energy: 5 ± 2 kJ/mol

reactant: CBC.CC(F)Cl
product: C.CBC(C)(F)Cl
barrier: 158 ± 2 kJ/mol
reaction energy: -13 ± 2 kJ/mol

reactant: CBC.CC(F)Cl
product: C.CBCC(F)Cl
barrier: 161 ± 2 kJ/mol
reaction energy: -7 ± 2 kJ/mol

reactant: CBC.CC(F)Cl
product: CB(C)Cl.CCF
barrier: 210 ± 2 kJ/mol
reaction energy: -154 ± 2 kJ/mol